Calculated barriers (gas phase, no zero-point energy; closed-shell steps only)

product, barrier (kJ/mol)

**CP1OPSCS1**
CPSCSP=O	232 ± 2
C=PSCSPO	263 ± 2
C=POPSCS	269 ± 2


**O=CC1(Br)COCCO1**
Br.O=CC1=COCCO1	177 ± 3
O=CCOC/C(Br)=C\O	290 ± 3
O=CC(=O)COCCBr	300 ± 3
C=COCC(O)(Br)C=O	368 ± 3
C=COC(Br)(C=O)CO	380 ± 3


**C=C(C)CSC(F)(F)Cl**
C=C(C)CF.FC(=S)Cl	305 ± 3


**SCCCBr**
Br.C=CCS	245 ± 2
Br.CC1CS1	264 ± 2
Br.C1CSC1	271 ± 2
[CH2-]CC[SH+]Br	273 ± 8
Br.SC1CC1	312 ± 2
C=CCBr.S	313 ± 1
C=C.SCBr	321 ± 2
CC(S)CBr	391 ± 1